Calculated reaction path (gas phase, electronic energies; machine-learned potential, ±2 kJ/mol)

CC(=O)C(N)=C(O)O → C.NC(=C=O)C(=O)O (loss of methane)

Reactant (Å):
C 0.91 -0.11 -2.03
C 0.47 -0.63 -0.69
O 0.69 -1.83 -0.40
C -0.18 0.25 0.22
N -0.42 1.62 -0.14
C -0.55 -0.28 1.43
O -1.17 0.47 2.35
O -0.35 -1.52 1.78
H 1.28 -0.93 -2.63
H 0.09 0.40 -2.53
H 1.70 0.63 -1.89
H -1.40 1.84 -0.13
H 0.04 2.25 0.50
H -1.34 -0.09 3.11
H 0.13 -1.92 0.94

Transition state (Å), 237 kJ/mol above it:
C -0.54 1.93 0.92
C -0.89 -0.06 0.57
O -1.88 -0.25 1.17
C 0.00 -0.73 -0.23
N -0.17 -2.12 -0.53
C 1.14 -0.09 -0.79
O 1.94 -0.83 -1.55
O 1.41 1.11 -0.61
H -0.56 1.73 1.99
H -1.53 2.16 0.54
H 0.10 2.81 0.76
H -1.04 -2.30 -1.01
H -0.16 -2.69 0.30
H 1.53 -1.71 -1.54
H 0.40 1.42 0.15

Product (Å), at 73 kJ/mol:
C -0.57 3.04 1.27
C -0.86 -0.74 0.35
O -1.65 -0.24 1.02
C 0.02 -1.37 -0.43
N -0.08 -2.75 -0.78
C 1.15 -0.56 -0.93
O 1.99 -1.25 -1.71
O 1.30 0.61 -0.68
H -0.61 2.65 2.28
H -1.57 3.06 0.85
H -0.16 4.04 1.28
H -0.91 -2.97 -1.32
H -0.02 -3.37 0.01
H 1.65 -2.16 -1.75
H 0.06 2.40 0.66

Changing bonds at start, saddle and product (Å; atoms numbered as listed): C1-C2 1.50, 2.05, 3.90; O8-H15 1.04, 1.30, 2.55; C1-H15 3.57, 1.31, 1.09


CC[C@H]1CC=N[C@H]1O → CCC(C=O)CC=N

Reactant (Å):
C 1.11 1.94 0.86
C 0.33 1.36 -0.31
C -0.49 0.14 0.08
C -1.34 -0.46 -1.04
C -1.33 -1.92 -0.66
N -0.48 -2.26 0.23
C 0.31 -1.07 0.58
O 1.54 -1.14 -0.11
H 1.81 1.22 1.26
H 0.44 2.25 1.66
H 1.68 2.82 0.55
H -0.34 2.11 -0.73
H 1.02 1.07 -1.10
H -1.16 0.42 0.90
H -2.35 -0.05 -1.10
H -0.87 -0.34 -2.02
H -1.98 -2.66 -1.11
H 0.48 -1.06 1.65
H 1.87 -2.04 -0.01

Transition state (Å), 208 kJ/mol above it:
C 1.23 1.99 0.65
C 0.36 1.31 -0.40
C -0.50 0.21 0.20
C -1.44 -0.46 -0.84
C -1.05 -1.89 -0.81
N -0.25 -2.19 0.16
C 0.34 -0.96 0.78
O 1.58 -1.21 0.29
H 1.92 1.27 1.09
H 0.62 2.42 1.44
H 1.82 2.79 0.21
H -0.29 2.04 -0.88
H 0.99 0.87 -1.17
H -1.10 0.63 1.01
H -2.50 -0.30 -0.61
H -1.28 -0.07 -1.85
H -1.27 -2.62 -1.58
H 0.25 -1.01 1.87
H 0.86 -2.49 0.04

Product (Å), at 33 kJ/mol:
C 0.51 2.33 1.06
C 0.12 1.53 -0.18
C -0.12 0.05 0.10
C -0.61 -0.66 -1.15
C -0.92 -2.10 -0.93
N -0.71 -2.65 0.20
C 1.17 -0.59 0.58
O 2.12 -0.74 -0.15
H 1.44 1.96 1.50
H -0.26 2.26 1.83
H 0.66 3.38 0.83
H -0.78 1.96 -0.61
H 0.91 1.61 -0.93
H -0.87 -0.06 0.90
H -1.49 -0.16 -1.55
H 0.16 -0.59 -1.93
H -1.34 -2.65 -1.78
H 1.23 -0.88 1.64
H -0.97 -3.64 0.18

Bond lengths, start to saddle to product (Å; atoms in order): N6-C7 1.47, 1.50, 2.82; O8-H19 0.96, 1.49, 4.25; N6-H19 2.37, 1.16, 1.02


C=CC(C)OC(=O)C=N → C=CC=C.N=CC(=O)O (loss of butadiene)

Reactant (Å):
C 0.04 2.41 1.86
C -0.50 1.25 1.47
C -0.38 0.67 0.09
C 0.58 1.36 -0.84
O 0.05 -0.71 0.30
C -0.28 -1.58 -0.66
O -0.90 -1.31 -1.66
C 0.22 -2.96 -0.33
N 0.01 -3.94 -1.11
H -0.11 2.77 2.86
H 0.63 3.01 1.19
H -1.09 0.67 2.16
H -1.37 0.61 -0.37
H 0.62 0.84 -1.79
H 0.25 2.38 -1.02
H 1.58 1.39 -0.40
H 0.75 -3.09 0.60
H -0.51 -3.60 -1.92

Transition state (Å), 200 kJ/mol above it:
C 1.07 2.12 1.73
C 0.01 1.32 1.57
C -0.71 1.23 0.31
C -0.17 1.51 -0.95
O -0.79 -0.90 0.51
C -0.36 -1.54 -0.48
O -0.04 -1.04 -1.60
C -0.21 -3.03 -0.33
N 0.17 -3.79 -1.27
H 1.55 2.21 2.69
H 1.46 2.72 0.92
H -0.39 0.75 2.40
H -1.79 1.12 0.39
H -0.09 0.32 -1.35
H -0.85 1.94 -1.68
H 0.85 1.89 -0.98
H -0.45 -3.44 0.65
H 0.35 -3.21 -2.09

Product (Å), at 52 kJ/mol:
C 1.16 2.46 1.49
C 0.10 1.69 1.25
C -0.70 1.74 0.02
C -0.19 1.96 -1.20
O -0.94 -1.43 1.02
C -0.48 -1.96 0.05
O -0.07 -1.31 -1.05
C -0.29 -3.45 -0.06
N 0.16 -4.06 -1.08
H 1.72 2.38 2.41
H 1.48 3.21 0.78
H -0.23 0.98 2.00
H -1.76 1.58 0.12
H -0.20 -0.36 -0.90
H -0.83 2.03 -2.07
H 0.88 2.09 -1.35
H -0.60 -4.00 0.82
H 0.40 -3.38 -1.81

Bond lengths, start to saddle to product (Å; atoms in order): C3-O5 1.46, 2.14, 3.34; C4-H14 1.09, 1.26, 2.34; O7-H14 2.64, 1.38, 0.97